Loss of acetaldehyde: 10 computed examples (gas phase, no zero-point energy; products apart; closed-shell steps only; from a machine-learned potential, ±3 kJ/mol)

reaction energy, barrier in kJ/mol
CCOC1(CN)C=C1C>>CC1=C(CN)C1.CC=O  34  172
CCOC1(CN)C=C1C>>CC1C=C1CN.CC=O  46  185
CC(=O)[SiH](CF)CCS>>CC=O.FC[SiH]1CCS1  5  251
C[C@H](ON)O[C@H](C)C=O>>CC(C=O)ON.CC=O  52  267
COC(C)NCCCNO>>CC=O.CNCCCNO  34  300
C=COC1=CC(F)NC=C1>>CC=O.FC1C#CC=CN1  277  323
C=N[C@](N)(C[C@H](C)O)NC>>C=NC(C)(N)NC.CC=O  64  330
C=COC1=CC(F)NC=C1>>CC=O.FC1C=C=C=CN1  318  347
C#C[C@](C)(F)C[C@@H](C)O>>C#CC(C)(C)F.CC=O  52  384
C/C(C=O)=N/CC(C)O>>C/N=C(/C)C=O.CC=O  75  386